Lowest calculated barriers found (gas phase, electronic energies; products apart; closed-shell steps only; from a machine-learned potential)

From CC1=C=NCC1=O
→ C/C(C#N)=C1/CO1: activation energy 6.8 ± 0.5 kcal/mol, ΔE -30.9 ± 0.5 kcal/mol  ([1,5] shift of a group)
→ CC(=C=O)C1=NC1: activation energy 6.9 ± 0.6 kcal/mol, ΔE -22.7 ± 0.5 kcal/mol  ([1,3] shift of a group)
→ CC#C/N=C\C=O: activation energy 49.3 ± 0.5 kcal/mol, ΔE -17.4 ± 0.5 kcal/mol


From COC(CSC)OC
→ CO.CO/C=C/SC: activation energy 63.9 ± 0.6 kcal/mol, ΔE 19.1 ± 0.6 kcal/mol  (loss of methanol)
→ COC.CSCC=O: activation energy 74.8 ± 0.6 kcal/mol, ΔE 10.8 ± 0.6 kcal/mol
→ COCC(OC)SC: activation energy 75.0 ± 0.6 kcal/mol, ΔE 6.8 ± 0.6 kcal/mol
→ C.C=O.CSCC=O: activation energy 91.5 ± 0.6 kcal/mol, ΔE 14.6 ± 0.6 kcal/mol


From COC(=O)C(CCCO)(OC)OC
→ C=CCC(OC)(OC)C(=O)OC.O: activation energy 73.9 ± 0.5 kcal/mol, ΔE 14.2 ± 0.5 kcal/mol  (loss of water)


From C=CC1CN=C(C)O1
→ CC(=O)N1CC=CC1: activation energy 53.6 ± 0.6 kcal/mol, ΔE -13.4 ± 0.6 kcal/mol  ([3,3] sigmatropic shift)
→ C=CC/C=N\C(C)=O: activation energy 64.1 ± 0.6 kcal/mol, ΔE 5.1 ± 0.6 kcal/mol
→ C=C1O[C@H]2CN1[C@H]2C: activation energy 67.9 ± 0.6 kcal/mol, ΔE 37.4 ± 0.6 kcal/mol
→ C=NC1(C)CC=CO1: activation energy 68.7 ± 0.6 kcal/mol, ΔE 10.2 ± 0.6 kcal/mol  ([3,3] sigmatropic shift)
→ C[C@]12CC[C@H](C=N1)O2: activation energy 72.3 ± 0.6 kcal/mol, ΔE -2.6 ± 0.6 kcal/mol
→ C=CC1CNC(=C)O1: activation energy 75.7 ± 0.6 kcal/mol, ΔE 15.1 ± 0.6 kcal/mol  ([1,3] hydrogen shift)


From C=C(C)C(C)(OC)OC
→ C=O.COC(C)=C(C)C: activation energy 49.6 ± 0.4 kcal/mol, ΔE 16.4 ± 0.4 kcal/mol  (loss of formaldehyde)
→ C=C(C)C(=C)OC.CO: activation energy 62.9 ± 0.4 kcal/mol, ΔE 17.7 ± 0.4 kcal/mol  (loss of methanol)
→ C=C(C)C(C)=O.COC: activation energy 76.3 ± 0.4 kcal/mol, ΔE 6.1 ± 0.4 kcal/mol
→ CCC(C)(OC)C(C)=O: activation energy 90.8 ± 0.4 kcal/mol, ΔE -18.9 ± 0.4 kcal/mol
→ COC1(C)OCC1(C)C: activation energy 100.8 ± 0.4 kcal/mol, ΔE -3.6 ± 0.4 kcal/mol
→ C/C=C(/C)C(C)(O)OC: activation energy 116.7 ± 0.4 kcal/mol, ΔE -8.9 ± 0.4 kcal/mol


From COC(C)(OC)c1ccco1
→ C=O.CO/C(C)=C1\CC=CO1: activation energy 58.3 ± 0.5 kcal/mol, ΔE 34.0 ± 0.4 kcal/mol  (loss of formaldehyde)
→ C=C(OC)c1ccco1.CO: activation energy 63.7 ± 0.4 kcal/mol, ΔE 18.3 ± 0.4 kcal/mol  (loss of methanol)
→ CC(=O)c1ccco1.COC: activation energy 76.0 ± 0.4 kcal/mol, ΔE 6.0 ± 0.5 kcal/mol
→ C=C(OC)OC.c1ccoc1: activation energy 85.6 ± 0.4 kcal/mol, ΔE 26.8 ± 0.4 kcal/mol
→ COC1(OC)CC12C=CCO2: activation energy 87.4 ± 0.4 kcal/mol, ΔE 34.7 ± 0.4 kcal/mol
→ C=C=CC(=O)C(C)(OC)OC: activation energy 95.5 ± 0.5 kcal/mol, ΔE 30.5 ± 0.5 kcal/mol
→ COC(C)=O.Cc1ccco1: activation energy 114.2 ± 0.5 kcal/mol, ΔE -17.1 ± 0.5 kcal/mol


From NOC(=S)C1=C(Cl)CNC1Cl
→ Cl.NOC(=S)C1=C(Cl)CN=C1: activation energy 25.3 ± 0.8 kcal/mol, ΔE 9.0 ± 0.8 kcal/mol  (loss of hydrogen chloride)
→ N=O.S=C=C1[C@@H](Cl)CN[C@H]1Cl: activation energy 66.8 ± 0.8 kcal/mol, ΔE 43.3 ± 0.8 kcal/mol
→ NOC(S)=C=C(Cl)C/N=C\Cl: activation energy 70.3 ± 0.8 kcal/mol, ΔE 45.0 ± 0.8 kcal/mol
→ NO/C(S)=C1/C(Cl)=CNC1Cl: activation energy 72.3 ± 0.8 kcal/mol, ΔE 11.8 ± 0.8 kcal/mol  ([1,5] hydrogen shift)


From COC(CN)(CC1CC1)OC
→ C=C(C)CC(CN)(OC)OC: activation energy 79.4 ± 2.1 kcal/mol, ΔE -6.4 ± 0.8 kcal/mol
→ CCOC(O)(CN)CC1CC1: activation energy 108.8 ± 2.1 kcal/mol, ΔE -19.1 ± 0.8 kcal/mol